Lowest calculated barriers found (electronic energies, gas phase; products apart)

# CC(C)=N[C@@]1(C)[C@@H](N)S[C@@H]1O
* CC(C)=N/C(C)=C\N.OC=S, barrier 30 ± 1 kcal/mol; ΔE 11 ± 1 kcal/mol
* C.C=C(C)/N=C1/[C@@H](N)S[C@@H]1O, barrier 79 ± 1 kcal/mol; ΔE 23 ± 1 kcal/mol


# S=C1CC2CON1N2
* C=O.[S-]C1=N[NH+]=CC1, barrier 7 ± 1 kcal/mol; ΔE -7 ± 1 kcal/mol
* SC1=CC2CON1N2, barrier 68 ± 1 kcal/mol; ΔE 10 ± 1 kcal/mol


# C=C1[C@@H]2CBC[C@@]1(C=S)C2
* C=C1C(=C)[C@@H]2C[C@H]1CBS2, barrier 44 ± 1 kcal/mol; ΔE -46 ± 1 kcal/mol
* C=C1C=CC1(C=S)CBC, barrier 74 ± 2 kcal/mol; ΔE 21 ± 1 kcal/mol